Calculated reactions, lowest barriers found (gas phase, no zero-point energy; reactants and products apart; closed-shell steps only; from a machine-learned potential)

Start: COC/C(O)=C(\C)CN
→ C=C(C)C(=O)COC.N: barrier 29.2 ± 0.6 kcal/mol   ΔE = 6.2 ± 0.6 kcal/mol
→ COCC(=O)C(C)CN: barrier 68.7 ± 0.6 kcal/mol   ΔE = -6.0 ± 0.6 kcal/mol
→ C=C(O)C(=C)CN.CO: barrier 75.3 ± 0.6 kcal/mol   ΔE = 17.2 ± 0.6 kcal/mol
→ COC=C=C(C)CN.O: barrier 90.8 ± 0.7 kcal/mol   ΔE = 27.5 ± 0.6 kcal/mol

Start: CCC(C)/C(O)=C(/O)S
→ CC[C@H](C)[C@]1(O)S[C@H]1O: barrier 46.8 ± 0.6 kcal/mol   ΔE = 0.6 ± 0.6 kcal/mol
→ CCC(C)C(O)=C=S.O: barrier 47.3 ± 0.6 kcal/mol   ΔE = 25.9 ± 0.6 kcal/mol
→ C/C=C(\O)C(O)=S.CC: barrier 66.0 ± 0.7 kcal/mol   ΔE = 3.8 ± 0.6 kcal/mol
→ C.CC/C=C(/O)C(O)=S: barrier 69.3 ± 0.6 kcal/mol   ΔE = 6.2 ± 0.6 kcal/mol
→ CCC(C)C(=O)C(=O)S.[H][H]: barrier 75.6 ± 0.6 kcal/mol   ΔE = 13.0 ± 0.6 kcal/mol
→ CCCC.O=C=C(O)S: barrier 97.5 ± 0.6 kcal/mol   ΔE = 31.7 ± 0.6 kcal/mol

Start: CC(S)=C=C(O)CC#CF
→ CC(=S)/C=C(/O)CC#CF: barrier 38.6 ± 0.7 kcal/mol   ΔE = -22.2 ± 0.7 kcal/mol
→ C/C(S)=C/C(=O)CC#CF: barrier 43.2 ± 0.7 kcal/mol   ΔE = -29.8 ± 0.7 kcal/mol

Start: C=C(Cl)C(=S)S.FC1CC=C1Cl
→ F[C@H]1C[C@@H]2CC(Cl)=C(S)S[C@@]21Cl: barrier 12.8 ± 0.9 kcal/mol   ΔE = -42.4 ± 0.8 kcal/mol
→ C=C(Cl)C(=S)S[C@]1(Cl)CC[C@H]1F: barrier 22.6 ± 0.9 kcal/mol   ΔE = -25.3 ± 0.8 kcal/mol
→ C=C(Cl)[C@H](S)S[C@@H]1CC(F)=C1Cl: barrier 30.8 ± 0.9 kcal/mol   ΔE = -15.1 ± 0.8 kcal/mol

Start: C=C(C)NC(N)=O
→ CC(C)=[NH+]C(=N)[O-]: barrier 38.9 ± 0.5 kcal/mol   ΔE = 25.4 ± 0.5 kcal/mol
→ C=C(C)/N=C(\N)O: barrier 42.9 ± 0.5 kcal/mol   ΔE = 12.4 ± 0.5 kcal/mol
→ C=C(C)NC(=N)O: barrier 47.5 ± 0.5 kcal/mol   ΔE = 14.4 ± 0.5 kcal/mol
→ C=C(C)N=C=O.N: barrier 48.5 ± 0.5 kcal/mol   ΔE = 20.1 ± 0.5 kcal/mol
→ C=C(C)N.N=C=O: barrier 50.6 ± 0.5 kcal/mol   ΔE = 20.2 ± 0.5 kcal/mol
→ CC(C)=NC(N)=O: barrier 64.1 ± 0.5 kcal/mol   ΔE = -1.8 ± 0.5 kcal/mol
→ CC(=N)CC(N)=O: barrier 66.8 ± 0.5 kcal/mol   ΔE = -0.7 ± 0.5 kcal/mol

Start: C[Si](C)(C)NC(=O)Nc1ccc(Cl)cc1
→ C[Si](C)(C)[NH2+]/C([O-])=N/c1ccc(Cl)cc1: barrier 49.5 ± 1.1 kcal/mol   ΔE = 30.8 ± 1.1 kcal/mol
→ C[Si](C)(C)N=C=O.Nc1ccc(Cl)cc1: barrier 53.1 ± 1.1 kcal/mol   ΔE = 11.5 ± 1.1 kcal/mol

Start: CONC(=O)NC#N
→ CON/C(O)=N\C#N: barrier 41.4 ± 0.6 kcal/mol   ΔE = 5.6 ± 0.6 kcal/mol
→ CO/N=C(/O)NC#N: barrier 47.2 ± 0.6 kcal/mol   ΔE = 7.3 ± 0.6 kcal/mol
→ C=O.N#CNC(=N)O: barrier 53.1 ± 0.6 kcal/mol   ΔE = -14.5 ± 0.6 kcal/mol
→ CON=C=O.N#CN: barrier 54.8 ± 0.6 kcal/mol   ΔE = 27.4 ± 0.6 kcal/mol
→ CONC(=O)N=C=N: barrier 82.5 ± 0.6 kcal/mol   ΔE = 4.3 ± 0.6 kcal/mol

Start: C=C(C)NC(=O)NC(F)F
→ C=C(C)N/C(O)=N\C(F)F: barrier 44.9 ± 0.7 kcal/mol   ΔE = 13.7 ± 0.7 kcal/mol
→ C=C(C)[NH2+]/C([O-])=N/C(F)F: barrier 48.0 ± 0.7 kcal/mol   ΔE = 29.8 ± 0.7 kcal/mol
→ C=C(C)N=C=O.NC(F)F: barrier 52.5 ± 0.7 kcal/mol   ΔE = 18.4 ± 0.7 kcal/mol
→ C=C(C)NC(=O)/N=C/F.F: barrier 55.4 ± 0.7 kcal/mol   ΔE = 16.9 ± 0.7 kcal/mol
→ C=C(C)NC(=O)/N=C\F.F: barrier 56.0 ± 0.7 kcal/mol   ΔE = 20.3 ± 0.7 kcal/mol
→ CC(C)=NC(=O)NC(F)F: barrier 63.5 ± 0.7 kcal/mol   ΔE = -2.6 ± 0.7 kcal/mol
→ C#CC.N=C(O)NC(F)F: barrier 72.4 ± 0.7 kcal/mol   ΔE = 48.5 ± 0.7 kcal/mol
→ C=C=C.N=C(O)NC(F)F: barrier 73.9 ± 0.7 kcal/mol   ΔE = 49.9 ± 0.7 kcal/mol